Computed activation energies (gas phase, electronic energies; machine-learned potential, ±0.03 eV)

CC(=O)OCC=C=CB(O)O
1. C=C/C(=C/B(O)O)OC(C)=O; activation energy 1.83 eV  ([3,3] sigmatropic shift)
2. C#CC=C.CC(=O)OB(O)O; activation energy 2.33 eV
3. C=C(O)OCC=C=CB(O)O; activation energy 3.39 eV  ([1,3] hydrogen shift)
4. C=C=O.OCC=C=CB(O)O; activation energy 3.50 eV  (loss of ketene)